Hydrogen shift: 12 computed examples (gas phase, electronic energies; closed-shell steps only; machine-learned potential)

(reaction energy, barrier; kcal/mol)
C[C@@]1(F)NN=C([SiH3])[C@H](O)O1 | CC1(F)[NH2+][N-]C([SiH3])=C(O)O1 | 45 ± 1 | 59 ± 1
CN1CCOCC12CO2 | C[NH+]1CCOCC12[CH-]O2 | 65 ± 1 | 74 ± 1
C[C@@H]1CNC[C@H]2C[C@@H]1C2 | C[C-]1C[NH2+]C[C@H]2C[C@@H]1C2 | 74 ± 1 | 77 ± 1
CN1CCOCC12CO2 | C[NH+]1C[CH-]OCC12CO2 | 73 ± 1 | 78 ± 1
C1CNCCOC1 | [CH-]1C[NH2+]CCCO1 | 69 ± 1 | 71 ± 1
N#CC(=O)C1=NCCN1 | N#C/C([O-])=C1\N=CC[NH2+]1 | 29 ± 1 | 64 ± 1
CC#CC1=NSC(C)S1 | CC#CC1N=[S+][C-](C)S1 | 32 ± 1 | 69 ± 1
CC1(F)ONCC(O)=C1N | C[C@@]1(F)O[N-]C[C@@H](O)C1=[NH2+] | 59 ± 2 | 78 ± 2
CC1=C(C)[C@@](C)(S)O[Si@@H](C)C1 | CC1=C(C)[C@@](C)(S)[OH+][Si@@H](C)[CH-]1 | 67 ± 1 | 73 ± 1
C[SiH2]C1=CCCC(Cl)N1 | C[SiH2]C1=CC[CH-]C(Cl)[NH2+]1 | 79 ± 1 | 84 ± 1
CC(=O)C1CSC1 | CC([O-])=C1C[SH+]C1 | 67 ± 1 | 70 ± 1
CN1NCC(=O)C1=S | C[NH+]1NC=C([O-])C1=S | 48 ± 1 | 79 ± 1